Calculated reactions (gas phase, electronic energies; closed-shell steps only)

C[C@H:3]([C@H:2]1C=CCC1=[CH2:1])[CH2:4]C → C/[CH:3]=[CH:4]/C.C1=C[CH:2]=C([CH3:1])C1 (fragmentation): broken C2–C3, C4–H5; formed C1–H5; barrier 56.0 ± 0.4 kcal/mol

CC[C@H](C)[C@H]1C=C[CH2:2]C1=[CH2:1] → CC[C@H](C)[C@H]1C=C[CH:2]=C1[CH3:1] ([1,3] hydrogen shift): broken C2–H3; formed C1–H3; barrier 104.2 ± 2.0 kcal/mol

CC1(Cl)C[CH:2]=CC=C[CH2:1]1 → CC1(Cl)C[CH2:2]C=CC=[CH:1]1 ([1,5] hydrogen shift): broken C1–H3; formed C2–H3; barrier 35.1 ± 0.6 kcal/mol

C[C:1]1([Cl:2])CC=CC=C[CH2:3]1 → C[C:1]1=[CH:3]C=CC=CC1.[ClH:2] (loss of hydrogen chloride): broken C1–Cl2, C3–H4; formed Cl2–H4; barrier 49.2 ± 0.6 kcal/mol

Cl[C:2]1([CH3:1])CC=C[CH:4]=C[CH2:3]1 → Cl[C:2](C/C=C\[CH2:4]C=[CH2:3])=[CH2:1] (rearrangement): broken C1–H5, C2–C3; formed C4–H5; barrier 72.1 ± 0.6 kcal/mol

C1=CC[C:2]([CH3:1])([Cl:3])CC=C1 → C1=CC[CH:2]([CH2:1][Cl:3])CC=C1 (rearrangement): broken C1–H4, C2–Cl3; formed C1–Cl3, C2–H4; barrier 75.6 ± 0.6 kcal/mol

C[C:1]1(OCCl)CCC[S:2][S:3]1 → C[C:1]1(OCCl)CCC[S:2]1=[S:3] ([1,2] shift of a group): broken C1–S3; formed C1–S2; barrier 57.3 ± 2.1 kcal/mol

C[C:1]1(OCCl)[CH2:2]CCS[S:3]1 → C/[C:1](OCCl)=[CH:2]/CCS[SH:3] (rearrangement): broken C1–S3, C2–H4; formed S3–H4; barrier 62.0 ± 0.7 kcal/mol

C[C:1]1([O:2]CCl)SSCC[CH2:3]1 → C[C:1]1=[CH:3]CCSS1.ClC[OH:2] (fragmentation): broken C1–O2, C3–H4; formed O2–H4; barrier 66.4 ± 0.7 kcal/mol

CC1(OCCl)CC[CH2:1][S:2][S:3]1 → CC(CC[CH:1]=[S:2])(OCCl)[SH:3] (rearrangement): broken C1–H4, S2–S3; formed S3–H4; barrier 72.1 ± 2.1 kcal/mol

C1CC([CH2:2]N=[O:1])([CH:3]=[S:4])O1 → C1C[C@@]2(O1)[CH:2]=N[O:1][C@H:3]2[SH:4] (rearrangement): broken C2–H5; formed O1–C3, S4–H5; barrier 22.4 ± 2.1 kcal/mol

C([C:3]1([CH2:2]N=[O:1])CCO1)=[S:4] → C(=[C:3]1/CCO1)/[S:4][O:1]N=[CH2:2] ([3,3] sigmatropic shift): broken C2–C3; formed O1–S4; barrier 27.8 ± 0.7 kcal/mol

O=NCC1([CH:1]=S)C[CH2:2]O1 → O=NCC1([CH2:1][S-])C[CH:2]=[O+]1 ([1,4] hydrogen shift): broken C2–H3; formed C1–H3; barrier 54.6 ± 0.6 kcal/mol

O=NC[C:1]1([CH:2]=S)CC[O:3]1 → O=NC[C:1](CC[OH:3])=[C:2]=S (rearrangement): broken C1–O3, C2–H4; formed O3–H4; barrier 67.8 ± 0.6 kcal/mol

O=NC[C:1]1(C=S)[CH2:2][CH2:3][O:4]1 → O=NC[C:1](C=S)=[O:4].[CH2:2]=[CH2:3] (retro-[2+2] cycloaddition): broken C1–C2, C3–O4; barrier 68.2 ± 0.6 kcal/mol